Easiest reactions found, calculated (electronic energies, gas phase; from a machine-learned potential, ±0.03 eV)

product, barrier, reaction energy (eV)

Start: C[C@@]1(N)C[C@H](Cl)[C@@H](N)O1
CC(=N)C[C@H](Cl)[C@@H](N)O	2.17	+0.27
C[C@](N)(O)C[C@H](Cl)C=N	2.68	+0.49